Calculated reactions, lowest barriers found (electronic energies, gas phase; reactants and products apart; closed-shell steps only; machine-learned potential)

reaction, reaction energy, barrier (eV)
COCP(C)C.P>>CO.CP(C)CP  -0.51 ± 0.02  3.13 ± 0.09
COCP(C)C.P>>COCP(C)C[PH4]  1.86 ± 0.02  3.44 ± 0.02
COCP(C)C.P>>C.CP(C)COP  -0.78 ± 0.02  3.64 ± 0.09
COCP(C)C.P>>COP.CP(C)C  -0.78 ± 0.02  3.78 ± 0.02
COCSC.CS>>CCS.CSCO  -0.47 ± 0.02  4.21 ± 0.09
CC(=O)OCOCc1cccs1>>C=C1CC=CS1.CC(=O)OC=O  0.95 ± 0.04  2.35 ± 0.04
CC(=O)OCOCc1cccs1>>C=C(O)OCOCc1cccs1  1.28 ± 0.04  3.26 ± 0.04
CC(=O)OCOCc1cccs1>>C=C=CC(=S)COCOC(C)=O  2.09 ± 0.04  4.67 ± 0.04
NCCOCC=O>>C=CO.NCC=O  0.42 ± 0.02  2.59 ± 0.02
NCCOCC=O>>N[C]COCCO  1.57 ± 0.02  2.66 ± 0.02
NCCOCC=O>>NCCO/C=C/O  0.35 ± 0.02  3.05 ± 0.02
NCCOCC=O>>[NH3+]C[CH-]OCC=O  2.62 ± 0.02  3.11 ± 0.02
NCCOCC=O>>COCCNC=O  -0.73 ± 0.02  3.17 ± 0.02
NCCOCC=O>>C=CN.O=CCO  0.36 ± 0.02  3.20 ± 0.02
NCCOCC=O>>C=C=O.NCCO  0.40 ± 0.02  3.70 ± 0.02
CSC(C)OCS>>C=S.CSC(C)O  0.84 ± 0.02  1.85 ± 0.02
CSC(C)OCS>>C=CSC.OCS  0.80 ± 0.02  2.77 ± 0.02
CSC(C)OCS>>C=COCS.CS  1.12 ± 0.02  2.87 ± 0.02
CSC(C)OCS>>C=S.CCOCS  1.28 ± 0.02  2.95 ± 0.02
CSC(C)OCS>>CSCOC(C)S  0.05 ± 0.02  3.66 ± 0.09
CSC(C)OCS>>CC1OCCS1.S  0.10 ± 0.02  3.89 ± 0.02
N[C@]12CC[C@](O)(CNO1)O2>>N=C1CCC(O)(CNO)O1  0.02 ± 0.03  2.18 ± 0.03
N[C@]12CC[C@](O)(CNO1)O2>>NC1(O)CCC(=O)CNO1  0.01 ± 0.03  2.39 ± 0.03
N[C@]12CC[C@](O)(CNO1)O2>>NC1=CCC(O)(CNO)O1  0.49 ± 0.03  2.41 ± 0.03
N[C@]12CC[C@](O)(CNO1)O2>>N=C1CCC(O)(O)CNO1  0.24 ± 0.03  2.43 ± 0.03
N[C@]12CC[C@](O)(CNO1)O2>>NC1(O)CCC(O)=CNO1  0.50 ± 0.03  3.04 ± 0.03
N[C@]12CC[C@](O)(CNO1)O2>>N=CC(O)(O)CCC(N)=O  -1.83 ± 0.03  3.11 ± 0.03
N[C@]12CC[C@](O)(CNO1)O2>>CCC1(N)ONCC(=O)O1  -0.22 ± 0.03  3.50 ± 0.03